Computed barriers and reaction energies (electronic energies, gas phase; products apart)

reactant: C[O:1][C:2]1([OH:3])CNC1=O
product: C[OH:1].O=C1NC[C:2]1=[O:3]
bonds: broken O1-C2, O3-H4; formed O1-H4
reaction energy: 14.9 ± 0.6 kcal/mol
barrier: 45.1 ± 0.6 kcal/mol

reactant: COC1([OH:1])CNC1=[O:2]
product: COC1([O-:1])C[NH+]=C1[OH:2]
bonds: broken O1-H3; formed O2-H3
reaction energy: 40.6 ± 0.6 kcal/mol
barrier: 47.8 ± 0.6 kcal/mol

reactant: CO[C:1]1([OH:2])C(=O)N[CH2:3]1
product: CO[C:1](C(=O)N[CH3:3])=[O:2]
bonds: broken C1-C3, O2-H4; formed C3-H4
reaction energy: -27.3 ± 0.6 kcal/mol
barrier: 53.9 ± 2.1 kcal/mol

reactant: CO[C:1]1(O)[CH2:2][NH:3][C:4]1=O
product: CO[C:1](O)=[CH2:2].O=[C:4]=[NH:3]
bonds: broken C1-C4, C2-N3
reaction energy: 3.2 ± 0.6 kcal/mol
barrier: 55.7 ± 0.6 kcal/mol